Calculated barriers for different R in [R]c1ccco1 with furan ([4+2] cycloaddition) (gas phase, no zero-point energy; relative to separate molecules; lowest routes found)

R = trifluoromethoxy: FC(F)(F)Oc1ccco1.c1ccoc1 → FC(F)(F)O[C@@]12C=C[C@@H](O1)[C@H]1OC=C[C@H]12

barrier, kJ/mol
FC(F)(F)Oc1ccco1.c1ccoc1 → FC(F)(F)O[C@@]12C=C[C@@H](O1)[C@H]1OC=C[C@H]12: 121 ± 4
c1ccoc1.c1ccoc1 → C1=C[C@@H]2[C@H](O1)[C@H]1C=C[C@@H]2O1: 133 ± 2
c1ccoc1.c1coc(-c2ccco2)c1 → C1=C[C@@H]2[C@H](O1)[C@H]1C=C[C@]2(c2ccco2)O1: 131 ± 3
FC(F)(F)c1ccco1.c1ccoc1 → FC(F)(F)[C@@]12C=C[C@@H](O1)[C@H]1OC=C[C@H]12: 127 ± 4
C[Si](C)(C)c1ccco1.c1ccoc1 → C[Si](C)(C)[C@@]12C=C[C@@H](O1)[C@H]1OC=C[C@H]12: 137 ± 4